Calculated start, saddle point and product (gas phase, no zero-point energy; ±0.6 kcal/mol)

COC1=CCOC(Br)=N1 → C=C/C(=N\C(=O)Br)OC (ring opening)

Start (Å)
C -1.250 -0.759 -2.153
O -0.977 -1.255 -0.844
C -0.215 -0.491 -0.042
C -0.182 -0.676 1.283
C 0.785 0.156 2.055
O 0.962 1.454 1.422
C 1.017 1.394 0.095
Br 1.864 2.909 -0.625
N 0.550 0.502 -0.675
H -1.896 -1.503 -2.607
H -1.765 0.200 -2.107
H -0.336 -0.648 -2.731
H -0.791 -1.419 1.771
H 1.780 -0.295 2.127
H 0.431 0.384 3.055

Saddle point (Å), 15 kcal/mol above the start
C -1.031 -0.759 -2.200
O -0.999 -1.160 -0.824
C -0.195 -0.492 -0.006
C -0.310 -0.699 1.360
C 0.730 -0.151 2.112
O 0.968 1.593 1.472
C 0.922 1.473 0.228
Br 1.327 3.079 -0.727
N 0.600 0.456 -0.554
H -1.771 -1.404 -2.659
H -1.321 0.285 -2.286
H -0.057 -0.899 -2.661
H -1.235 -1.040 1.793
H 1.750 -0.335 1.804
H 0.600 0.009 3.173

Product (Å), -15 kcal/mol from the start
C -0.503 -1.273 -2.164
O -0.937 -1.117 -0.809
C -0.256 -0.240 -0.074
C -0.801 -0.156 1.289
C -0.101 0.239 2.351
O 2.556 1.300 0.462
C 1.450 1.364 0.036
Br 0.512 3.092 -0.006
N 0.728 0.388 -0.587
H -1.160 -2.021 -2.591
H -0.590 -0.329 -2.695
H 0.533 -1.603 -2.188
H -1.828 -0.480 1.384
H 0.940 0.522 2.291
H -0.565 0.268 3.326

Changing bonds at start, saddle and product (Å; atoms numbered as listed): C5-O6 1.46, 1.87, 3.43


CC(O)(/C=N/N)NCO → C=O.CC(N)(O)/C=N/N (loss of formaldehyde)

Start (Å)
C 1.098 1.280 1.509
C 0.222 0.744 0.387
O 0.033 1.766 -0.571
C 0.867 -0.455 -0.261
N 1.175 -0.395 -1.491
N 1.811 -1.486 -2.052
N -1.042 0.320 0.966
C -1.994 -0.247 0.040
O -1.845 -1.651 -0.050
H 0.598 2.125 1.982
H 2.044 1.625 1.099
H 1.282 0.511 2.257
H 0.398 1.436 -1.403
H 1.042 -1.335 0.356
H 1.628 -1.491 -3.043
H 1.516 -2.362 -1.637
H -1.450 1.096 1.469
H -1.861 0.125 -0.976
H -2.995 0.015 0.386
H -1.851 -1.980 0.852

Saddle point (Å), 42 kcal/mol above the start
C 1.085 1.008 1.680
C 0.258 0.687 0.448
O 0.154 1.823 -0.350
C 0.839 -0.473 -0.323
N 1.063 -0.299 -1.561
N 1.614 -1.344 -2.268
N -1.097 0.277 0.896
C -2.001 -0.380 -0.155
O -1.803 -1.663 0.244
H 0.632 1.840 2.217
H 2.085 1.300 1.372
H 1.146 0.146 2.342
H 0.364 1.542 -1.253
H 1.006 -1.414 0.196
H 1.387 -1.235 -3.243
H 1.304 -2.248 -1.929
H -1.524 1.014 1.452
H -1.644 -0.114 -1.157
H -3.011 0.028 -0.007
H -1.180 -0.860 1.220

Product (Å), 14 kcal/mol from the start
C 1.437 1.043 1.758
C 0.417 0.854 0.644
O 0.405 2.011 -0.144
C 0.739 -0.357 -0.192
N 0.908 -0.211 -1.442
N 1.124 -1.363 -2.185
N -0.953 0.648 1.149
C -2.238 -1.227 -0.872
O -1.609 -2.259 -0.881
H 1.169 1.922 2.343
H 2.429 1.192 1.335
H 1.458 0.174 2.415
H 0.486 1.715 -1.060
H 0.744 -1.334 0.294
H 0.961 -1.141 -3.155
H 0.490 -2.101 -1.894
H -1.275 1.539 1.511
H -1.920 -0.347 -1.445
H -3.163 -1.124 -0.289
H -0.938 0.003 1.933

Bond lengths, start to saddle to product (Å; atoms in order): N7-C8 1.44, 1.53, 3.04; O9-H20 0.96, 1.41, 3.67; N7-H20 2.44, 1.19, 1.01